Computed reactions, easiest found (gas phase, electronic energies; relative to separate molecules; products apart, ions in contact; closed-shell steps only)

Reactions of C=C(C[C@H](C)[C@@H]1CN1)[C@@H](O)S
* C=C(C=S)C[C@H](C)[C@@H]1CN1.O, Ea = 44 ± 1 kcal/mol; energy change 8 ± 1 kcal/mol
* C=C(C[C@H](C)/C=N/C)[C@@H](O)S, Ea = 73 ± 1 kcal/mol; energy change -8 ± 1 kcal/mol

---

Reactions of C/C=C\F.C=C(S)N=N
* CCC(F)CC(=S)N=N, Ea = 28 ± 1 kcal/mol; energy change -24 ± 1 kcal/mol
* CC(CF)CC(=S)N=N, Ea = 30 ± 1 kcal/mol; energy change -23 ± 1 kcal/mol
* C=C[C@H](F)[C@](C)(S)N=N, Ea = 42 ± 1 kcal/mol; energy change -19 ± 1 kcal/mol

---

Reactions of C=C(C)N(N)C(Br)CN
* CC1(C)NCC(Br)N1N, Ea = 60 ± 1 kcal/mol; energy change -14 ± 1 kcal/mol
* CC(C)=NN.N/C=C/Br, Ea = 60 ± 1 kcal/mol; energy change 13 ± 1 kcal/mol
* C=C(C)N(N)[C]C[NH3+].[Br-], Ea = 66 ± 1 kcal/mol; energy change 51 ± 1 kcal/mol
* C=C(C)N([NH3+])[C-](Br)CN, Ea = 69 ± 1 kcal/mol; energy change 68 ± 1 kcal/mol
* C=C(C)[NH+](N)/C=C/N.[Br-], Ea = 80 ± 1 kcal/mol; energy change 26 ± 1 kcal/mol
* C=C([CH2-])[NH+](N)C(Br)CN, Ea = 80 ± 1 kcal/mol; energy change 62 ± 1 kcal/mol
* C=C(C)[NH+](N)[C-](Br)CN, Ea = 85 ± 1 kcal/mol; energy change 56 ± 1 kcal/mol

---

Reactions of C=C(C)NC#C/C=C(/C)F
* CC1=[NH+][C-]=C(/C=C(/C)F)C1, Ea = 42 ± 1 kcal/mol; energy change 8 ± 1 kcal/mol
* C=C1CC(/C=C(/C)F)[C]N1, Ea = 61 ± 1 kcal/mol; energy change 2 ± 1 kcal/mol
* C/C(F)=C/C=C=N.C=C=C, Ea = 66 ± 1 kcal/mol; energy change 25 ± 1 kcal/mol
* C=C1CC(C)(F)C=C=CN1, Ea = 123 ± 1 kcal/mol; energy change -6 ± 1 kcal/mol

---

Reactions of CC1=CN(Br)N1C
* C/N=C(C)/C=N/Br, Ea = 14 ± 1 kcal/mol; energy change -39 ± 1 kcal/mol

---

Reactions of N#CC1(C#N)COC1Cl
* C=O.N#CC(C#N)=CCl, Ea = 52 ± 2 kcal/mol; energy change 8 ± 1 kcal/mol
* N#CC(C#N)(C=O)CCl, Ea = 75 ± 1 kcal/mol; energy change -14 ± 1 kcal/mol
* N#CC1=C(Cl)OC1.[C-]#[NH+], Ea = 83 ± 2 kcal/mol; energy change 37 ± 1 kcal/mol
* N#C[C@H]1OC[C@@]1(Cl)C#N, Ea = 88 ± 1 kcal/mol; energy change 4 ± 1 kcal/mol